Isomers by computed energy, kcal/mol (gas phase, no zero-point energy; best shapes found; from a machine-learned potential, ±0.4 kcal/mol)

| isomer | energy |
|---|---|
| CC(O)/C=N\C#N | 0.0 |
| N#C/N=C\CCO | 1.5 |
| N=C=N/C=C/CO | 7.8 |
| N#CNC1CCO1 | 8.9 |
| C=CN=C=NCO | 12.8 |

| isomer | energy |
|---|---|
| COC(=O)OCCCO | 0.0 |
| COC(=O)C(O)CCO | 3.6 |
| CO[C@@]1(O)OCC[C@@H]1O | 9.3 |
| COC(O)OCCC=O | 21.4 |

| isomer | energy |
|---|---|
| C=C1CC(Cl)=C1[SiH](C)S | 0.0 |
| C#C/C(=C(\C)Cl)[SiH](C)S | 3.2 |
| C=C=C(C(=C)Cl)[SiH](C)S | 5.5 |

| isomer | energy |
|---|---|
| C=CC(=C)CC(=O)C(C)=O | 0.0 |
| C=C1OC2(CCC2)CC1=O | 1.0 |
| CC(=O)/C(O)=C/C1=CCC1 | 5.0 |
| CC(=O)C(=O)CC1=CCC1 | 9.1 |
| CCC=C=CC(=O)C(C)=O | 10.8 |
| C[C@@]1(O)C(=O)CC2=CC[C@@H]21 | 12.3 |